Calculated reactions, lowest barriers found (gas phase, no zero-point energy; products apart; ±0.7 kcal/mol)

{
 "reactant": "C[C@H](Cl)C[Si@@](C)(F)CC=O",
 "reactions_kcal_mol": [
  {
   "product": "C=CO[Si@](C)(F)C[C@H](C)Cl",
   "reaction_energy": -16,
   "barrier": 26,
   "type": "[1,3] shift of a group"
  },
  {
   "product": "C=CC.C[Si](F)(Cl)CC=O",
   "reaction_energy": -5,
   "barrier": 42,
   "type": "loss of propene"
  },
  {
   "product": "C/C=C/[Si](C)(F)CC=O.Cl",
   "reaction_energy": 19,
   "barrier": 53,
   "type": "loss of hydrogen chloride"
  },
  {
   "product": "C=CC[Si](C)(F)CC=O.Cl",
   "reaction_energy": 20,
   "barrier": 53,
   "type": "loss of hydrogen chloride"
  },
  {
   "product": "C[C@H](Cl)C[Si@@](C)(F)/C=C\\O",
   "reaction_energy": 6,
   "barrier": 63,
   "type": "[1,3] hydrogen shift"
  },
  {
   "product": "C=C=O.C[C@H](Cl)C[Si@@H](C)F",
   "reaction_energy": 33,
   "barrier": 64,
   "type": "loss of ketene"
  }
 ]
}